Computed reactions and their energies (gas phase, electronic energies; relative to separate molecules; products apart, ions in contact; closed-shell steps only)

reactant: CO[C@@](C)(ON)[C@H](C)PO
product: C=C(ON)C(C)PO.CO
reaction energy: 89 ± 3 kJ/mol

reactant: CO[C@@](C)(ON)[C@H](C)PO
product: C.COC(C)(/C=P/O)ON
reaction energy: 77 ± 3 kJ/mol

* * *

reactant: NC1[SiH2]N=CS1
product: [NH2+]=C[SiH2]/N=C\[S-]
reaction energy: 106 ± 2 kJ/mol

reactant: NC1[SiH2]N=CS1
product: N=C[SiH2]/N=C\S
reaction energy: 86 ± 2 kJ/mol

reactant: NC1[SiH2]N=CS1
product: [C-]#[N+][SiH2]C(N)S
reaction energy: 62 ± 2 kJ/mol

reactant: NC1[SiH2]N=CS1
product: N/C=[SiH]/N=C\S
reaction energy: 158 ± 2 kJ/mol

* * *

reactant: CN[C@@]1(S)C[C@@H]1[C@@H](C)S
product: C/N=C1\C[C@@H]1[C@@H](C)S.S
reaction energy: 117 ± 3 kJ/mol

reactant: CN[C@@]1(S)C[C@@H]1[C@@H](C)S
product: CNC(=S)[C@H](C)[C@@H](C)S
reaction energy: -117 ± 3 kJ/mol

reactant: CN[C@@]1(S)C[C@@H]1[C@@H](C)S
product: C/C=C1\CC1(S)NC.S
reaction energy: 135 ± 3 kJ/mol

reactant: CN[C@@]1(S)C[C@@H]1[C@@H](C)S
product: C/C=C\C(S)(CS)NC
reaction energy: -6 ± 3 kJ/mol

* * *

reactant: C/C(N)=N/C(=O)[SiH3]
product: CC(=N)/N=C(\O)[SiH3]
reaction energy: 27 ± 2 kJ/mol

* * *

reactant: COC/[O+]=C(\Cl)C[Si](C)(C)C
product: C=O.CCl.C[Si](C)(C)CC#[O+]
reaction energy: 25 ± 3 kJ/mol

reactant: COC/[O+]=C(\Cl)C[Si](C)(C)C
product: COC/[O+]=C(/CCl)[Si](C)(C)C
reaction energy: 72 ± 3 kJ/mol

reactant: COC/[O+]=C(\Cl)C[Si](C)(C)C
product: C.C[Si](C)(C)C/C(Cl)=[O+]/C=O
reaction energy: 28 ± 3 kJ/mol

reactant: COC/[O+]=C(\Cl)C[Si](C)(C)C
product: C=O.C[Si](C)(C)C[C+](Cl)CO
reaction energy: 68 ± 3 kJ/mol

* * *

reactant: CC[C@@H](C)[C@@H](C)C#N
product: C=CCC.CC=C=N
reaction energy: 221 ± 2 kJ/mol

reactant: CC[C@@H](C)[C@@H](C)C#N
product: C[C@H]1[C@@H](C)[C]N[C@@H]1C
reaction energy: 160 ± 2 kJ/mol

reactant: CC[C@@H](C)[C@@H](C)C#N
product: C=CC(C)CC.[C-]#[NH+]
reaction energy: 198 ± 2 kJ/mol

reactant: CC[C@@H](C)[C@@H](C)C#N
product: C[C@@H]1CCC(=N)[C@@H]1C
reaction energy: 6 ± 2 kJ/mol

reactant: CC[C@@H](C)[C@@H](C)C#N
product: CC[C@H]1CN[C][C@@H]1C
reaction energy: 170 ± 2 kJ/mol

reactant: CC[C@@H](C)[C@@H](C)C#N
product: CC1[C@@H](C)C(=N)[C@@H]1C
reaction energy: 85 ± 2 kJ/mol

* * *

reactant: C/N=C/OP.CCC([SiH3])=S
product: C=N[C@@H](OP)S[C@@H]([SiH3])CC
reaction energy: -46 ± 3 kJ/mol

reactant: C/N=C/OP.CCC([SiH3])=S
product: CCC(=[SiH2])SC(NC)OP
reaction energy: 22 ± 3 kJ/mol

reactant: C/N=C/OP.CCC([SiH3])=S
product: C=NC.CCC(=S)[SiH2]OP
reaction energy: -127 ± 3 kJ/mol

* * *

reactant: C=C[C@@]1(C)O[C@H]1CC
product: C=C[C-](C)/[O+]=C/CC
reaction energy: 151 ± 8 kJ/mol

reactant: C=C[C@@]1(C)O[C@H]1CC
product: C=CC(=C)C(O)CC
reaction energy: -37 ± 1 kJ/mol

reactant: C=C[C@@]1(C)O[C@H]1CC
product: C/C=C\O/C(C)=C/C
reaction energy: -18 ± 1 kJ/mol

reactant: C=C[C@@]1(C)O[C@H]1CC
product: C=C=C(C)C(O)CC
reaction energy: 14 ± 1 kJ/mol